Calculated barriers (electronic energies, gas phase; relative to separate molecules)

Start: C=C(C)/C(C)=[NH+]\[BH2-]C
- CBNC(C)=C(C)C: barrier 15.2 ± 0.6 kcal/mol

Start: C[Si@@](N)(O)[C@]1(N)O[C@@H]1Cl
- C[Si@@](N)(O)[C@@](N)(Cl)C=O: barrier 2.9 ± 0.6 kcal/mol
- C[Si@@](N)(O)O[C@H](Cl)[C]N: barrier 12.3 ± 0.6 kcal/mol
- C[Si@@]1(N)O[C@H](N)[C@@H](Cl)O1: barrier 63.9 ± 0.6 kcal/mol

Start: CC(Cl)(C=N)CS
- C[C@@]1(Cl)CS[C@@H]1N: barrier 31.8 ± 0.5 kcal/mol
- C/C(Cl)=C\N.C=S: barrier 34.5 ± 0.5 kcal/mol
- CC(S)(C=N)CCl: barrier 47.1 ± 0.6 kcal/mol
- C=C(C=N)CS.Cl: barrier 51.6 ± 0.5 kcal/mol
- C/C(C=N)=C\S.Cl: barrier 54.3 ± 0.5 kcal/mol

Start: C#C[SiH3].CCOC1C=N1
- CCOC1CN1C=C=[SiH2]: barrier 31.7 ± 0.6 kcal/mol
- C=C([SiH3])C1N=C1OCC: barrier 34.9 ± 0.6 kcal/mol
- C=C([SiH3])N1C=C1OCC: barrier 47.5 ± 0.7 kcal/mol

Start: C/C([O-])=C/C(F)C(F)(F)F
- C=C([O-])/C=C/C(F)(F)F.F: barrier 18.2 ± 0.7 kcal/mol

Start: C[C@@H]1SN1[C@@H](N)NCF
- C/C(S)=N/C(N)NCF: barrier 48.3 ± 2.1 kcal/mol
- CC1NS1.N/C=N\CF: barrier 49.4 ± 0.8 kcal/mol
- CC1NS1.N=CNCF: barrier 49.6 ± 0.7 kcal/mol